Isomers by computed energy, eV (electronic energies, gas phase; best shapes found; machine-learned potential, ±0.02 eV)

CC/C=N/N=C(\O)Br  0.00
CCC(N=N)C(=O)Br  0.13
CC/C=N\N=C(\O)Br  0.17
CC[C@H]1N=N[C@]1(O)Br  0.79